Calculated reactions, lowest barriers found (gas phase, electronic energies; products apart; closed-shell steps only; ±0.6 kcal/mol)

C=CCCNC(=O)CB(O)O
  CC1CCN=C(CB(O)O)O1   barrier 55.5 kcal/mol; ΔE = -2.9 kcal/mol
  OB(O)CC1=NCCCCO1   barrier 62.7 kcal/mol; ΔE = +9.5 kcal/mol
  C=CCC[NH2+]C(=O)C=[B-](O)O   barrier 72.5 kcal/mol; ΔE = +32.1 kcal/mol  ([1,3] hydrogen shift)
  C=CC=C.NC(=O)CB(O)O   barrier 87.5 kcal/mol; ΔE = +12.7 kcal/mol  (loss of butadiene)
CC(=O)NCC(C)C
  C/C(O)=N\CC(C)C   barrier 45.9 kcal/mol; ΔE = +13.5 kcal/mol  ([1,3] hydrogen shift)
  C=C(C)C.CC(=N)O   barrier 65.7 kcal/mol; ΔE = +28.6 kcal/mol
  C=C(O)NCC(C)C   barrier 67.2 kcal/mol; ΔE = +25.1 kcal/mol  ([1,3] hydrogen shift)
  C=C=O.CC(C)CN   barrier 76.7 kcal/mol; ΔE = +43.2 kcal/mol  (loss of ketene)
  C.CC(C)CN=C=O   barrier 86.0 kcal/mol; ΔE = +15.6 kcal/mol  (loss of methane)
  CC(=O)CC(C)CN   barrier 89.6 kcal/mol; ΔE = +13.4 kcal/mol
  C=NC(C)=O.CCC   barrier 99.5 kcal/mol; ΔE = +34.1 kcal/mol
  CCC(C)NC(C)=O   barrier 101.2 kcal/mol; ΔE = -0.7 kcal/mol
CNC(=O)COS(C)(=O)=O
  CN1C(=O)COS1(C)(=O)O   barrier 57.9 kcal/mol; ΔE = +48.1 kcal/mol
  CN/C(O)=C\OS(C)(=O)=O   barrier 60.9 kcal/mol; ΔE = +27.3 kcal/mol  ([1,3] hydrogen shift)
  C/N=C(\O)COS(C)(=O)=O   barrier 63.9 kcal/mol; ΔE = +14.2 kcal/mol
  C=S(=O)(O)OCC(=O)NC   barrier 71.0 kcal/mol; ΔE = +49.1 kcal/mol  ([1,3] hydrogen shift)
  CN(C(=O)CO)S(C)(=O)=O   barrier 79.6 kcal/mol; ΔE = +10.3 kcal/mol
  CNC1=COS(C)(=O)(O)O1   barrier 86.3 kcal/mol; ΔE = +67.2 kcal/mol
CC(=O)NCN(C)C
  C/C([O-])=N/C[NH+](C)C   barrier 43.3 kcal/mol; ΔE = +30.0 kcal/mol  ([1,3] hydrogen shift)
  CC(=N)OCN(C)C   barrier 44.7 kcal/mol; ΔE = +14.5 kcal/mol  ([1,3] shift of a group)
  C/C(O)=N\CN(C)C   barrier 48.7 kcal/mol; ΔE = +13.8 kcal/mol  ([1,3] hydrogen shift)
  C=C=O.CN(C)CN   barrier 78.5 kcal/mol; ΔE = +42.1 kcal/mol  (loss of ketene)
  C.CN(C)CN=C=O   barrier 86.0 kcal/mol; ΔE = +15.1 kcal/mol  (loss of methane)
  C.CN1CNC(=O)C1   barrier 110.2 kcal/mol; ΔE = +7.0 kcal/mol  (loss of methane)
O=C(CF)NCS
  C=S.N=C(O)CF   barrier 38.3 kcal/mol; ΔE = +34.9 kcal/mol
  O=C(CF)[NH2+]C[S-]   barrier 51.8 kcal/mol; ΔE = +46.0 kcal/mol  ([1,3] hydrogen shift)
  C=NC(=O)CF.S   barrier 63.1 kcal/mol; ΔE = +33.7 kcal/mol  (loss of hydrogen sulfide)
  N=C(CF)OCS   barrier 68.6 kcal/mol; ΔE = +18.0 kcal/mol  ([1,3] shift of a group)
  O/C(=C/F)NCS   barrier 70.2 kcal/mol; ΔE = +29.2 kcal/mol  ([1,3] hydrogen shift)
  CF.O=C=NCS   barrier 111.6 kcal/mol; ΔE = +21.7 kcal/mol  (loss of fluoromethane)
CNC(=O)CC(=O)OO
  CNC1(O)CC(=O)OO1   barrier 37.6 kcal/mol; ΔE = +12.8 kcal/mol
  C=C(O)OO.CN=C=O   barrier 56.8 kcal/mol; ΔE = +45.9 kcal/mol
  C/N=C1/CC(O)(OO)O1   barrier 71.1 kcal/mol; ΔE = +37.5 kcal/mol
  CNC(=O)/C=C(\O)OO   barrier 72.9 kcal/mol; ΔE = +14.0 kcal/mol  ([1,3] hydrogen shift)
  CC(=O)OO.CN=C=O   barrier 82.2 kcal/mol; ΔE = +16.8 kcal/mol